Calculated reactions (electronic energies, gas phase; ±1 kcal/mol)

reactant: C=CC(C#N)OC(=O)Cc1ccco1
product: N#C/C=C\COC(=O)Cc1ccco1
barrier: 44.2 kcal/mol

reactant: C=CC(C#N)OC(=O)Cc1ccco1
product: C=CC(O)C#N.O=C=Cc1ccco1
barrier: 74.4 kcal/mol

reactant: C=CC(C#N)OC(=O)Cc1ccco1
product: C=CC1O/C(=C/c2ccco2)OC1=N
barrier: 83.1 kcal/mol

---

reactant: C=CC(OC(=O)C[Si](C)(C)C)[N+](=O)[O-]
product: C[Si](C)(C)CC(=O)O/C=C/CON=O
barrier: 41.4 kcal/mol

reactant: C=CC(OC(=O)C[Si](C)(C)C)[N+](=O)[O-]
product: C=CC=O.C[Si](C)(C)CC(=O)ON=O
barrier: 45.2 kcal/mol

reactant: C=CC(OC(=O)C[Si](C)(C)C)[N+](=O)[O-]
product: C=CC(ON=O)OC(=O)C[Si](C)(C)C
barrier: 51.0 kcal/mol

reactant: C=CC(OC(=O)C[Si](C)(C)C)[N+](=O)[O-]
product: C=CC(OC(=C)[O-])[N+](=O)O[Si](C)(C)C
barrier: 61.6 kcal/mol

---

reactant: C=CCOC(=O)CS(C)=O
product: C=CCOC(=O)C[S+]([CH2-])O
barrier: 52.0 kcal/mol

reactant: C=CCOC(=O)CS(C)=O
product: C=C=C.CS(=O)CC(=O)O
barrier: 66.1 kcal/mol

reactant: C=CCOC(=O)CS(C)=O
product: C=CCO/C(O)=C/S(C)=O
barrier: 67.0 kcal/mol

reactant: C=CCOC(=O)CS(C)=O
product: CC1COC([O-])=C[S+](C)O1
barrier: 67.8 kcal/mol

reactant: C=CCOC(=O)CS(C)=O
product: C=CCO.CS(=O)C=C=O
barrier: 74.6 kcal/mol

reactant: C=CCOC(=O)CS(C)=O
product: CS(=O)CC(=O)CCC=O
barrier: 75.8 kcal/mol